Computed reactions, easiest found (gas phase, electronic energies; reactants and products apart; closed-shell steps only)

reaction, reaction energy, barrier (kJ/mol)
O=C1CC(=S)CC1=O -> O=C1C=C(S)CC1=O | -29 ± 2 | 210 ± 2
O=C1CC(=S)CC1=O -> O=C=CC(=S)CC=O | 42 ± 2 | 268 ± 9
O=C1CC(=S)CC1=O -> O=C1CC(=S)C=C1O | -56 ± 2 | 282 ± 2
O=C1CC(=S)CC1=O -> C=C1OC(=S)CC1=O | 1 ± 2 | 305 ± 2
O=C1CC(=S)CC1=O -> O=C1C=C([S-])CC1=[OH+] | 43 ± 2 | 337 ± 2
C/C(=C/CF)[SiH2]N(C)C -> C/C(=C/CN(C)C)[SiH2]F | -141 ± 3 | 234 ± 3
C/C(=C/CF)[SiH2]N(C)C -> C/C=C/CF.C[N+](C)=[SiH-] | 138 ± 3 | 270 ± 3
C/C(=C/CF)[SiH2]N(C)C -> C=CC(=C)[SiH2]N(C)C.F | 35 ± 3 | 289 ± 3
C/C(=C/CF)[SiH2]N(C)C -> C=C=C(C)[SiH2]N(C)C.F | 74 ± 3 | 298 ± 3
C/C(=C/CF)[SiH2]N(C)C -> C=C/C(C)=[SiH]/N(C)C.F | 105 ± 3 | 312 ± 3
C/C(=C/CF)[SiH2]N(C)C -> C=C/C(C)=[SiH]\N(C)C.F | 105 ± 3 | 333 ± 9
C/C(=C/CF)[SiH2]N(C)C -> C/C([SiH3])=C/CF.C=NC | 163 ± 3 | 354 ± 3
COC(C)(CP(C)N)C(=O)O -> COC1(C)CP(C)NC1=O.O | 8 ± 3 | 174 ± 3
COC(C)(CP(C)N)C(=O)O -> C=O.CC(CP(C)N)=C(O)O | 119 ± 3 | 290 ± 3
COC(C)(CP(C)N)C(=O)O -> COC(C)CP(C)N.O=C=O | -26 ± 3 | 340 ± 3
COC(C)(CP(C)N)C(=O)O -> C.COC(C)(CP=N)C(=O)O | 115 ± 3 | 369 ± 3
COC(C)(CP(C)N)C(=O)O -> COC(C)(C)C(=O)O.CP=N | 124 ± 3 | 379 ± 3
C=CN(C)C.Sc1ccc[nH]1 -> C[C@H]([C@H]1C=CNC1=S)N(C)C | -71 ± 3 | 34 ± 3
C=CN(C)C.Sc1ccc[nH]1 -> C[C@H]([C@H]1C=CC(S)=N1)N(C)C | -36 ± 3 | 104 ± 3
C=CN(C)C.Sc1ccc[nH]1 -> CC(N(C)C)n1cccc1S | -71 ± 3 | 118 ± 3
C=CN(C)C.Sc1ccc[nH]1 -> CN(C)CCC1C=CNC1=S | -74 ± 3 | 139 ± 3
C=CN(C)C.Sc1ccc[nH]1 -> CN(C)[C@H]1C[C@H]2C=C[C@]1(S)N2 | 11 ± 3 | 140 ± 3
C=CN(C)C.Sc1ccc[nH]1 -> CN(C)CCC1C=NC(S)=C1 | -9 ± 3 | 238 ± 3